Computed reactions, easiest found (gas phase, electronic energies; products apart; closed-shell steps only; machine-learned potential)

From CC(=N)C(C)(CS)ON

| product | barrier (kcal/mol) | reaction energy (kcal/mol) | kind |
|---|---|---|---|
| C[C@@]1(ON)CS[C@@]1(C)N | 33 ± 1 | -1 ± 1 |  |
| C/C(N)=C(\C)CS.N=O | 49 ± 1 | 30 ± 1 |  |
| C=S.CC(=N)C(C)ON | 80 ± 1 | 29 ± 1 |  |
| CC#N.CC(CS)ON | 103 ± 1 | 6 ± 1 |  |


From CN1CC(O)=C([SiH3])S1

| product | barrier (kcal/mol) | reaction energy (kcal/mol) | kind |
|---|---|---|---|
| CN1C=C(O)[C-]([SiH3])[SH+]1 | 56 ± 1 | 44 ± 1 | hydrogen shift |
| C=NCC(O)C([SiH3])=S | 65 ± 2 | 7 ± 1 |  |
| C/N=C/C(O)C([SiH3])=S | 68 ± 1 | 3 ± 1 |  |
| CN/C=C(/O)C([SiH3])=S | 76 ± 1 | -3 ± 1 |  |
| CNCC(=O)C([SiH3])=S | 78 ± 1 | 2 ± 1 |  |